Calculated reactions, lowest barriers found (gas phase, no zero-point energy; relative to separate molecules; products apart, ions in contact; closed-shell steps only; machine-learned potential)

CN1N=COC1F
* C[N+]1=COC(F)[N-]1, Ea = 186 ± 2 kJ/mol, energy change 88 ± 2 kJ/mol
* CN1N[C]OC1F, Ea = 287 ± 2 kJ/mol, energy change 138 ± 2 kJ/mol  ([1,2] hydrogen shift)
* [C-]#[N+]N(C)C(O)F, Ea = 300 ± 2 kJ/mol, energy change 125 ± 2 kJ/mol
* C[N+]1=C(F)OC[N-]1, Ea = 310 ± 2 kJ/mol, energy change 189 ± 2 kJ/mol  (hydrogen shift)
* C=NC(F)OC=N, Ea = 341 ± 2 kJ/mol, energy change -4 ± 2 kJ/mol

C[C@@H](S)C(=N)O[C@H](N)S
* CC(S)C(N)=O.NC=S, Ea = 60 ± 3 kJ/mol, energy change -44 ± 3 kJ/mol
* CC(S)C(N)=O.N=CS, Ea = 92 ± 3 kJ/mol, energy change 2 ± 3 kJ/mol
* CC(S)C(=N)O.NC=S, Ea = 132 ± 3 kJ/mol, energy change 6 ± 3 kJ/mol
* C[C@@H](S)C(=N)O[C@H]([NH3+])[S-], Ea = 148 ± 3 kJ/mol, energy change 74 ± 3 kJ/mol  ([1,3] hydrogen shift)

CCC12CN1P2.NC=C=CN
* CCC12CN1[P-]2.N/C=C/C=[NH2+], Ea = 82 ± 3 kJ/mol, energy change 36 ± 9 kJ/mol  (hydrogen transfer between molecules)
* CC[C@@]12CN1P/C(=C/N)[C@@H]2N, Ea = 208 ± 3 kJ/mol, energy change -284 ± 3 kJ/mol

F[C@@H]1C[C@]2(F)O[C@@H]2C1=C=S
* F.F[C@]12C=CC(=C=S)[C@H]1O2, Ea = 252 ± 3 kJ/mol, energy change 53 ± 3 kJ/mol  (loss of hydrogen fluoride)
* O=C[C@@]1(F)C[C@@H](F)C1=C=S, Ea = 256 ± 3 kJ/mol, energy change 25 ± 3 kJ/mol
* O[C@@H]1C(=C=S)[C@H](F)C=C1F, Ea = 283 ± 3 kJ/mol, energy change -28 ± 3 kJ/mol
* O=C1C(=C=S)[C@H](F)C[C@@H]1F, Ea = 289 ± 9 kJ/mol, energy change -92 ± 3 kJ/mol
* F[C@@H]1C[C@@]2(F)C=C1C(=S)O2, Ea = 301 ± 3 kJ/mol, energy change 228 ± 9 kJ/mol  ([1,3] shift of a group)
* FC1=CC(F)C(C=S)=CO1, Ea = 352 ± 3 kJ/mol, energy change -71 ± 3 kJ/mol
* FC1=CC(F)C(=C=S)CO1, Ea = 421 ± 3 kJ/mol, energy change -19 ± 3 kJ/mol

C[C@@H]1C[C@@](C)(Br)[C@H](Cl)[C@@H]1F
* Br.CC1=C(Cl)[C@H](F)[C@H](C)C1, Ea = 185 ± 3 kJ/mol, energy change 64 ± 3 kJ/mol  (loss of hydrogen bromide)
* Br.CC1=C[C@@H](C)[C@@H](F)[C@H]1Cl, Ea = 204 ± 3 kJ/mol, energy change 75 ± 3 kJ/mol  (loss of hydrogen bromide)
* C[C@H]1C=C(Cl)[C@](C)(Br)C1.F, Ea = 471 ± 3 kJ/mol, energy change 36 ± 3 kJ/mol  (loss of hydrogen fluoride)

N=C(Cl)C1CCSC1
* Cl.N#CC1CCSC1, Ea = 162 ± 2 kJ/mol, energy change 20 ± 2 kJ/mol  (loss of hydrogen chloride)
* Cl.N=C=C1CCSC1, Ea = 198 ± 2 kJ/mol, energy change 133 ± 2 kJ/mol  (loss of hydrogen chloride)
* C=C(CCS)C(=N)Cl, Ea = 295 ± 2 kJ/mol, energy change 67 ± 2 kJ/mol
* N/C(Cl)=C1\CCSC1, Ea = 307 ± 2 kJ/mol, energy change 29 ± 2 kJ/mol  ([1,3] hydrogen shift)
* C=CC(CS)C(=N)Cl, Ea = 327 ± 9 kJ/mol, energy change 86 ± 2 kJ/mol
* C1CCSC1.N#CCl, Ea = 419 ± 9 kJ/mol, energy change 100 ± 2 kJ/mol

COC(=O)/C(C)=C(\C)CO
* CO/C(O)=C(\C)C1(C)CO1, Ea = 230 ± 2 kJ/mol, energy change 119 ± 2 kJ/mol
* C=C(CO)C(C)=C=O.CO, Ea = 249 ± 2 kJ/mol, energy change 154 ± 2 kJ/mol  (loss of methanol)
* COC(=O)[C@@H](C)[C@]1(C)CO1, Ea = 278 ± 2 kJ/mol, energy change 28 ± 2 kJ/mol
* CO/C(O)=C1/CC1(C)CO, Ea = 320 ± 2 kJ/mol, energy change 166 ± 2 kJ/mol

C=C(CSC)C(O)(S)NC
* C=C(CSC)C(=O)NC.S, Ea = 69 ± 3 kJ/mol, energy change -38 ± 3 kJ/mol  (loss of hydrogen sulfide)
* C=C(CSC)C(O)([S-])[NH2+]C, Ea = 111 ± 3 kJ/mol, energy change 15 ± 3 kJ/mol  ([1,3] hydrogen shift)
* C=C(CSC)C(=O)S.CN, Ea = 142 ± 3 kJ/mol, energy change 12 ± 3 kJ/mol  (loss of methylamine)
* C=C(CSC)C(=S)NC.O, Ea = 143 ± 3 kJ/mol, energy change -37 ± 3 kJ/mol  (loss of water)
* C=C(CSC)/C(S)=N/C.O, Ea = 206 ± 3 kJ/mol, energy change 18 ± 3 kJ/mol  (loss of water)

C=C1C(CC)=CNC(=O)C1F
* C=C1C(CC)=CN=C(O)C1F, Ea = 199 ± 3 kJ/mol, energy change 49 ± 3 kJ/mol  ([1,3] hydrogen shift)
* C=C1C(F)C(=O)NCC12CC2, Ea = 337 ± 9 kJ/mol, energy change 62 ± 3 kJ/mol
* CCC1=C2C[C@@H]1NC(=O)[C@@H]2F, Ea = 351 ± 3 kJ/mol, energy change 248 ± 3 kJ/mol  (ring closure (ring of 4))

CC(=O)OC1BC1
* CC1=[O+]C2C[BH-]2O1, Ea = 47 ± 2 kJ/mol, energy change -123 ± 2 kJ/mol  (ring closure (ring of 5))
* CC1BCC(=O)O1, Ea = 59 ± 2 kJ/mol, energy change -163 ± 2 kJ/mol
* C=CBOC(C)=O, Ea = 74 ± 2 kJ/mol, energy change -258 ± 2 kJ/mol
* C=C1[BH2-]OC(C)=[O+]1, Ea = 113 ± 2 kJ/mol, energy change -152 ± 2 kJ/mol
* B/C=C/OC(C)=O, Ea = 116 ± 2 kJ/mol, energy change -98 ± 2 kJ/mol

COC(=C=C=S)N(C)C
* CC(=C=S)C(=O)N(C)C, Ea = 209 ± 3 kJ/mol, energy change -111 ± 3 kJ/mol  ([1,3] shift of a group)
* CSC#CC(=O)N(C)C, Ea = 239 ± 3 kJ/mol, energy change -43 ± 3 kJ/mol  ([1,5] shift of a group)
* C=O.CN(C)C#CC=S, Ea = 271 ± 3 kJ/mol, energy change 150 ± 3 kJ/mol  (loss of formaldehyde)
* C/N=C(\OC)C(C)=C=S, Ea = 290 ± 3 kJ/mol, energy change -16 ± 3 kJ/mol  ([1,3] shift of a group)
* C/N=C(/C#CSC)OC, Ea = 316 ± 3 kJ/mol, energy change 49 ± 3 kJ/mol  ([1,5] shift of a group)
* CN(C)C1=CC(=S)CO1, Ea = 354 ± 3 kJ/mol, energy change -132 ± 3 kJ/mol

C[C@@H]1C(NON)=C[C@]1(S)CN
* C[C@@H]1C([NH-])=C[C@]1(S)CN.[NH2+]=O, Ea = 78 ± 9 kJ/mol, energy change 46 ± 9 kJ/mol  (dissociation)
* C/C=C(/C=C(/S)CN)NON, Ea = 130 ± 3 kJ/mol, energy change -31 ± 3 kJ/mol  (ring opening)
* C[C@@H]1/C(=[NH+]\ON)C[C@]1([S-])CN, Ea = 189 ± 3 kJ/mol, energy change 128 ± 3 kJ/mol  ([1,3] hydrogen shift)
* C[C@H]1[C@@]2(S)CN[C@]1(NON)C2, Ea = 267 ± 3 kJ/mol, energy change -42 ± 3 kJ/mol